Calculated reaction energies (gas phase, electronic energies; ±0.6 kcal/mol)

reactant: C[C:4]12CC3C[CH:2]1[BH2-:1][S+:3]2C3
product: C[C:4]1=[CH:2]CC(C[S:3][BH2:1])C1
bonds: broken B1–C2, S3–C4
reaction energy: -2 kcal/mol

reactant: C[C:4]12[CH:2]3CC(C[S+:3]1[BH2-:1]3)[CH2:5]2
product: C[C:4]1=[C:2]([BH2:1])CC([CH3:5])C[S:3]1
bonds: broken B1–S3, C2–H6, C4–C5; formed C5–H6
reaction energy: 10 kcal/mol